Hydrogen transfer between molecules: 8 computed examples (gas phase, no zero-point energy; relative to separate molecules; products in contact; closed-shell steps only; machine-learned potential)

(barrier, reaction energy; kJ/mol)
C1=CC=CSN=1.CCN(N)CC → C1=CC=CS[NH+]=1.CCN([NH-])CC: 88 ± 9, 29 ± 9
C=NCC(C)=S.N=C(N)CCS → C=N/C=C(\C)[S-].NC(=[NH2+])CCS: 101 ± 4, 8 ± 4
C=CO/N=C\S.O=C1N=CC=N1 → C=CO/N=C\[S-].O=C1N=CC=[NH+]1: 111 ± 9, 42 ± 9
O=NC1=NNN1.OCC1(S)C=C1 → O/N=C1/N=[NH+]N1.OCC1([S-])C=C1: 135 ± 9, 55 ± 9
C=CNS.Cc1csc(Br)c1 → C=CN[S-].CC1=CC(Br)[S+]=C1: 142 ± 9, 130 ± 9
C=NC=C=NN.SC1CONS1 → C=N/C=C/[N-]N.[SH+]=C1CONS1: 154 ± 9, 83 ± 9
C=NC=C=NN.SC1CONS1 → C[N-]C=C=NN.[SH+]=C1CONS1: 175 ± 9, 155 ± 9
C=C1N=CC(Cl)=N1.O/C=C1/CCS1 → C=C1N=CC(Cl)[N-]1.O=CC1=[S+]CC1: 181 ± 9, 134 ± 9